Computed activation energies (electronic energies, gas phase; relative to separate molecules; machine-learned potential)

# S=CC[C@@H]1C[C@H]1Cl
- C=CC(Cl)CC=S: barrier 54.6 ± 2.1 kcal/mol
- S/C=C\[C@@H]1C[C@H]1Cl: barrier 64.3 ± 0.5 kcal/mol  ([1,3] hydrogen shift)
- C=CS.ClC1=CC1: barrier 67.9 ± 0.5 kcal/mol
- C/C(Cl)=C/CC=S: barrier 71.1 ± 2.1 kcal/mol
- Cl.S=CCC1=CC1: barrier 79.1 ± 0.5 kcal/mol  (loss of hydrogen chloride)
- Cl.S=CCC1C=C1: barrier 80.3 ± 0.5 kcal/mol  (loss of hydrogen chloride)

* * *

# C[C@@H]1C[Si@@H]1F.Cc1n[nH]n(C#CBr)os1
- C=CC.Cc1n[nH]n(C2=C(Br)[SiH]2F)os1: barrier 16.6 ± 1.1 kcal/mol

* * *

# OC/C=C(\S)C=S
- C=CC(=S)C=S.O: barrier 31.9 ± 0.5 kcal/mol  (loss of water)
- OC[C@@H]1C(=S)[C@@H]1S: barrier 32.0 ± 0.5 kcal/mol
- OCC1S/C1=C\S: barrier 36.1 ± 2.1 kcal/mol
- OC/C=C1\SC1S: barrier 38.1 ± 2.1 kcal/mol
- OC/C=C(\[S-])C=[SH+]: barrier 47.6 ± 2.1 kcal/mol  ([1,4] hydrogen shift)
- S/C=C(/S)C1CO1: barrier 51.5 ± 0.6 kcal/mol
- O/C=C/C(S)=C\S: barrier 51.8 ± 0.5 kcal/mol  ([1,5] hydrogen shift)
- OCCC(=S)C=S: barrier 62.9 ± 0.5 kcal/mol  ([1,3] hydrogen shift)
- S=C[C@@H](S)[C@@H]1CO1: barrier 71.1 ± 0.5 kcal/mol